Calculated relative energies of isomers, kcal/mol (gas phase, electronic energies; best shapes found; machine-learned potential, ±0.4 kcal/mol)

| isomer | energy |
|---|---|
| C#CCCOCC(=O)O | 0.0 |
| OC1(O)C=C=CCOC1 | 20.1 |
| OC1(O)C=C2CC2OC1 | 22.9 |